Calculated reaction energies (electronic energies, gas phase; reactants and products apart; closed-shell steps only; ±0.5 kcal/mol)

From CC(=O)CC1=CCCC1[N+](=O)[O-]
* CC(=O)CC1=CCC=C1.O=NO, ΔE 18 kcal/mol
* CC(=O)CC1=CCCC1ON=O, ΔE 4 kcal/mol  ([1,2] shift of a group)

From COC(=O)C1C=CCC1
* CO[C@]1(O)[C@H]2C=CC[C@H]21, ΔE 36 kcal/mol
* C1=CCC=C1.COC=O, ΔE 25 kcal/mol
* CO/C(O)=C1/C=CCC1, ΔE 25 kcal/mol  ([1,3] hydrogen shift)
* CO.O=C=C1C=CCC1, ΔE 41 kcal/mol  (loss of methanol)
* C=C/C=C\C=C(/O)OC, ΔE 36 kcal/mol
* C=C/C=C(\C)C(=O)OC, ΔE 11 kcal/mol
* C=O.O[C]C1C=CCC1, ΔE 88 kcal/mol  (loss of formaldehyde)

From CC#CC1=CCCC1C(C)=O
* CC1=C=C2[C@H]3CC[C@@H]2[C@]1(C)O3, ΔE 64 kcal/mol

From C[C@H]1N2N[C@]12O.O=NC#CO
* CC1NNC1=O.O=C=CN=O, ΔE -83 kcal/mol